Isomers, calculated energies in kcal/mol (electronic energies, gas phase; best shapes found; from a machine-learned potential, ±0.6 kcal/mol)

CCC(O)=C=C(Br)N=O  0.0
CCC(=C=C(O)Br)N=O  4.5
CCC(O)(C#CBr)N=O  8.3

---

CNC(C)(/C=N/S)[SiH2]O  0.0
CC(NC/C=N/S)[SiH2]O  3.1
C[C@]1([SiH2]O)NC[C@@H]1NS  8.8